Computed activation energies (gas phase, electronic energies; ±0.6 kcal/mol)

reaction, barrier (kcal/mol)
C#CC1(F)C=CN1C>>C#C/C(F)=C\C=N\C  21.8
C#CC1(F)C=CN1C>>C#C/C(F)=C/C=N/C  28.3
C#CC1(F)C=CN1C>>C#C/C(F)=C\C=N/C  37.2
C#CC1(F)C=CN1C>>C[N+]12C=[C-]C1(F)C=C2  52.7